Calculated reaction path (gas phase, no zero-point energy; ±0.9 kcal/mol)

COC(=O)COC(=O)OCB(O)O → COC(=O)COC1(O)OCB(O)O1

22
reactant, positions in Å
C 0.378 0.679 -2.872
O 0.409 0.829 -1.424
C -0.123 -0.147 -0.721
O -0.733 -1.101 -1.153
O 0.112 0.084 0.567
C -0.480 -0.866 1.448
B -1.061 0.855 -3.537
O -2.173 0.212 -3.112
O -1.122 1.683 -4.613
C 0.081 -0.709 2.841
O -0.505 -1.121 3.807
O 1.279 -0.131 2.863
C 1.849 -0.010 4.174
H 0.808 -0.291 -3.126
H 1.057 1.451 -3.219
H -0.278 -1.880 1.105
H -1.557 -0.726 1.494
H -1.959 -0.422 -2.415
H -2.000 1.690 -5.001
H 1.972 -0.993 4.620
H 2.808 0.471 4.026
H 1.206 0.594 4.807

22
transition state, 47 kcal/mol above the reactant
C 0.865 0.769 -2.919
O 1.002 0.706 -1.460
C 0.190 -0.090 -0.866
O -0.097 -1.303 -1.282
O -0.010 0.235 0.372
C -0.838 -0.608 1.180
B -0.727 0.833 -3.188
O -1.482 0.402 -2.198
O -1.105 1.277 -4.434
C -0.380 -0.580 2.617
O -1.071 -1.020 3.497
O 0.838 -0.073 2.773
C 1.306 -0.066 4.131
H 1.334 -0.116 -3.348
H 1.442 1.644 -3.196
H -0.805 -1.633 0.822
H -1.858 -0.239 1.126
H -0.858 -1.055 -1.903
H -2.060 1.244 -4.522
H 1.381 -1.084 4.504
H 2.280 0.406 4.095
H 0.622 0.498 4.758

22
product, +19 kcal/mol relative to the reactant
C 1.114 0.811 -2.957
O 1.426 0.180 -1.702
C 0.299 -0.401 -1.179
O 0.260 -1.765 -1.450
O 0.337 -0.149 0.164
C -0.653 -0.819 0.915
B -0.450 0.913 -2.871
O -0.855 0.188 -1.779
O -1.293 1.566 -3.691
C -0.550 -0.469 2.379
O -1.452 -0.699 3.146
O 0.617 0.063 2.722
C 0.738 0.366 4.117
H 1.469 0.194 -3.787
H 1.638 1.763 -2.992
H -0.539 -1.901 0.831
H -1.656 -0.545 0.587
H -0.599 -1.967 -1.826
H -2.213 1.488 -3.430
H 0.608 -0.535 4.711
H 1.736 0.770 4.240
H -0.014 1.095 4.408

Bond lengths, start to saddle to product (Å; atoms in order): O8-H18 0.97, 1.61, 2.17; C3-O8 3.17, 2.19, 1.43; O4-H18 1.89, 1.01, 0.96